Calculated reactions, lowest barriers found (gas phase, no zero-point energy; products apart; ±0.7 kcal/mol)

{"reactant": "Fc1ccc([CH+]C2CC2)cc1", "reactions_kcal_mol": [{"product": "F[C+]1C=CC2(C=C1)[C@H]1CC[C@H]12", "reaction_energy": 18, "barrier": 41}, {"product": "C=CC1CC12C=C[C+](F)C=C2", "reaction_energy": 9, "barrier": 62}, {"product": "[CH2+]C[C@H]1C=C2C=CC(F)=C[C@@H]21", "reaction_energy": 71, "barrier": 72}]}

{"reactant": "C/N=C\\C(=O)C(C)N=N", "reactions_kcal_mol": [{"product": "C/C=C(O)/C=N\\C.N#N", "reaction_energy": -48, "barrier": 10, "type": "loss of nitrogen"}, {"product": "C=N[C@H]1NN[C@@H](C)C1=O", "reaction_energy": -13, "barrier": 43}, {"product": "C/C=N/NN(C)C=C=O", "reaction_energy": 25, "barrier": 49, "type": "[3,3] sigmatropic shift"}, {"product": "C=N[C@H]1O[C@@H]1[C@@H](C)N=N", "reaction_energy": 16, "barrier": 64}, {"product": "C/N=C\\C(O)=C(\\C)N=N", "reaction_energy": 1, "barrier": 70, "type": "[1,3] hydrogen shift"}]}

{"reactant": "N[C@H]1[C@@H](O)[C@]12CCC/C2=C\\O", "reactions_kcal_mol": [{"product": "NC(C=O)C1=C(CO)CCC1", "reaction_energy": -14, "barrier": 27}, {"product": "N=CC(O)C1=C(CO)CCC1", "reaction_energy": -11, "barrier": 30}]}

{"reactant": "C[C@H]1C=C2C=C(F)[Si@H]2[C@]1(C)S", "reactions_kcal_mol": [{"product": "C[C@H]1C=C=CC(F)=[SiH][C@]1(C)S", "reaction_energy": 25, "barrier": 30, "type": "ring opening"}, {"product": "C[C@@]1(S)[C@H]2C[C@H]2C2=C[C@H](F)[Si@H]21", "reaction_energy": 9, "barrier": 74}]}

{"reactant": "C[C@H]1CC(O)(O)O[C@@H]1C", "reactions_kcal_mol": [{"product": "C[C@H]1CC(=O)O[C@@H]1C.O", "reaction_energy": -2, "barrier": 40, "type": "loss of water"}, {"product": "CC(C)C(C)OC(=O)O", "reaction_energy": -11, "barrier": 77}]}

{"reactant": "C=C(C)SC(O)(CN)SC", "reactions_kcal_mol": [{"product": "CC(C)=S.CSC(=O)CN", "reaction_energy": -1, "barrier": 28}, {"product": "C=C(C)SC(=O)CN.CS", "reaction_energy": 6, "barrier": 44, "type": "loss of methanethiol"}, {"product": "C=C(C)S.CS/C(O)=C/N", "reaction_energy": 18, "barrier": 46}]}